Lowest calculated barriers found (electronic energies, gas phase; reactants and products apart; closed-shell steps only; from a machine-learned potential)

**CC[C@H]1C=C[C@@](F)(Cl)[C@@H]1CO**
* CCC1C=CC(F)=C1CO.Cl, barrier 44 ± 1 kcal/mol   ΔE 19 ± 1 kcal/mol
* CCC1=CC=C(Cl)C1CO.F, barrier 51 ± 1 kcal/mol   ΔE 11 ± 1 kcal/mol
* CC[C@H]1[C@H]2C[C@@](F)(Cl)[C@@H]1CO2, barrier 63 ± 1 kcal/mol   ΔE -2 ± 1 kcal/mol
* CC[C@H]1C[C@@H]2OC[C@H]1[C@]2(F)Cl, barrier 71 ± 1 kcal/mol   ΔE 0 ± 1 kcal/mol
* C=O.CC[C@H]1C=C[C@@](F)(Cl)C1, barrier 97 ± 1 kcal/mol   ΔE 20 ± 1 kcal/mol

**CC(C(=O)O)N(O)C=S**
* CC(C(=O)O)/[N+]([O-])=C\S, barrier 37 ± 1 kcal/mol   ΔE 14 ± 1 kcal/mol
* CC1N(C=S)OC1(O)O, barrier 50 ± 1 kcal/mol   ΔE 24 ± 1 kcal/mol
* C=CC(=O)O.O/N=C\S, barrier 51 ± 1 kcal/mol   ΔE 22 ± 1 kcal/mol
* C/C(=N/C=S)C(=O)O.O, barrier 67 ± 1 kcal/mol   ΔE -13 ± 1 kcal/mol
* CC(N=C=S)C(=O)O.O, barrier 75 ± 1 kcal/mol   ΔE -30 ± 1 kcal/mol
* CC1C(=O)OSCN1O, barrier 82 ± 1 kcal/mol   ΔE 25 ± 1 kcal/mol

**C/C=C/C(C)(Br)CN**
* C=N.CC/C=C(/C)Br, barrier 54 ± 1 kcal/mol   ΔE 25 ± 1 kcal/mol
* C=N.CC/C=C(\C)Br, barrier 55 ± 1 kcal/mol   ΔE 26 ± 1 kcal/mol
* Br.CC=C=C(C)CN, barrier 57 ± 1 kcal/mol   ΔE 34 ± 1 kcal/mol
* CC[C@H]1NC[C@]1(C)Br, barrier 81 ± 1 kcal/mol   ΔE 8 ± 1 kcal/mol

**CO[C@@]12CC[C@@H]1CC2**
* COC1CC=CCC1, barrier 55 ± 2 kcal/mol   ΔE -29 ± 1 kcal/mol
* CCC1CC=C1OC, barrier 65 ± 2 kcal/mol   ΔE -7 ± 1 kcal/mol
* C1=C2CCC2C1.CO, barrier 79 ± 1 kcal/mol   ΔE 46 ± 1 kcal/mol
* C=C1CCC1(C)OC, barrier 135 ± 1 kcal/mol   ΔE -6 ± 1 kcal/mol

**BC(C)(C)C.CC(C)=CNS**
* CC(C)(C)BC(C)(C)CNS, barrier -5 ± 1 kcal/mol   ΔE -25 ± 1 kcal/mol
* CC(C)=C(BC(C)(C)C)NS.[H][H], barrier 24 ± 1 kcal/mol   ΔE -1 ± 1 kcal/mol

**C[C@]1(O)C/C(=C\O)[C@@H](S)N1**
* C[C@]1(O)C/C(=C\O)[C@@H]([S-])[NH2+]1, barrier 32 ± 1 kcal/mol   ΔE 17 ± 1 kcal/mol
* CC(=O)C/C(=C\O)C(N)S, barrier 42 ± 1 kcal/mol   ΔE 2 ± 1 kcal/mol
* CC1=NC(S)/C(=C/O)C1.O, barrier 56 ± 1 kcal/mol   ΔE 9 ± 1 kcal/mol
* C=C1C/C(=C\O)C(S)N1.O, barrier 57 ± 1 kcal/mol   ΔE 17 ± 1 kcal/mol

**C[C@H](O)[C@@]1(O)CO[C@H]1C**
* C/C=C(/O)C(C)O.C=O, barrier 65 ± 2 kcal/mol   ΔE 11 ± 1 kcal/mol
* C=C(O)C(C)O.CC=O, barrier 67 ± 1 kcal/mol   ΔE 3 ± 1 kcal/mol
* C=C[C@](O)(CO)[C@H](C)O, barrier 67 ± 1 kcal/mol   ΔE -4 ± 1 kcal/mol
* C[C@@H](O)[C@]1([C@H](C)O)CO1, barrier 72 ± 1 kcal/mol   ΔE 0 ± 1 kcal/mol
* CCOCC(=O)C(C)O, barrier 79 ± 1 kcal/mol   ΔE -12 ± 1 kcal/mol
* CC1=C(C(C)O)CO1.O, barrier 82 ± 1 kcal/mol   ΔE 16 ± 1 kcal/mol

**CC1=N[C@H]2C[C@@H](C)[C@H]2COC1**
* CC1=COCC(C(C)C)C=N1, barrier 62 ± 2 kcal/mol   ΔE -7 ± 1 kcal/mol
* CC1=C/OCCC(C)C/C=N\1, barrier 64 ± 2 kcal/mol   ΔE -3 ± 1 kcal/mol